Calculated start, saddle point and product (gas phase, no zero-point energy; ±0.5 kcal/mol)

CNCC(C)N → C=CCNC.N (loss of ammonia)

Reactant (Å):
C 0.92 2.22 0.74
N 0.40 0.86 0.68
C 0.04 0.48 -0.67
C -0.64 -0.89 -0.70
C 0.28 -1.98 -0.17
N -1.90 -0.94 0.04
H 1.76 2.39 0.05
H 0.13 2.92 0.49
H 1.26 2.44 1.75
H 1.11 0.23 1.03
H -0.67 1.22 -1.05
H 0.90 0.48 -1.35
H -0.87 -1.12 -1.74
H -0.17 -2.96 -0.32
H 1.25 -1.96 -0.67
H 0.44 -1.86 0.90
H -1.74 -0.54 0.96
H -2.58 -0.34 -0.41

Transition state (Å), 70 kcal/mol above it:
C 1.00 2.24 0.60
N 0.41 0.91 0.59
C 0.04 0.48 -0.75
C -0.54 -0.92 -0.71
C 0.35 -2.03 -0.20
N -1.63 -0.95 0.39
H 1.85 2.34 -0.09
H 0.25 2.97 0.31
H 1.34 2.48 1.61
H 1.08 0.24 0.96
H -0.70 1.20 -1.13
H 0.88 0.49 -1.45
H -1.05 -1.15 -1.65
H 0.41 -2.88 -0.88
H 1.36 -1.70 0.07
H -1.03 -1.86 0.78
H -1.50 -0.15 1.01
H -2.59 -1.05 0.09

Product (Å), at 13 kcal/mol:
C 0.61 1.99 0.95
N 0.43 0.57 0.66
C 0.50 0.29 -0.77
C 0.36 -1.17 -1.02
C 1.29 -1.90 -1.65
N -2.54 -0.65 0.87
H 1.53 2.40 0.53
H -0.23 2.55 0.53
H 0.62 2.15 2.03
H 1.15 0.04 1.13
H -0.32 0.83 -1.24
H 1.43 0.66 -1.22
H -0.55 -1.64 -0.66
H 1.16 -2.96 -1.83
H 2.20 -1.44 -2.02
H -2.90 -0.90 1.78
H -1.65 -0.19 1.01
H -3.18 0.03 0.48

Bond lengths, start to saddle to product (Å; atoms in order): C4-N6 1.46, 1.55, 3.50; C5-H16 1.09, 1.70, 5.51; N6-H16 2.66, 1.15, 1.01


CC1=C(Br)[C@@H](C)S[C@@H]1C → C/C=C(/C)[C@@]1(Br)S[C@@H]1C ([1,3] shift of a group)

Reactant (Å):
C -2.20 0.10 -0.70
C -0.79 0.06 -0.21
C -0.34 0.44 0.98
Br -1.45 1.16 2.34
C 1.12 0.32 1.31
C 1.42 -0.58 2.50
S 1.85 -0.33 -0.23
C 0.28 -0.45 -1.15
C 0.35 0.33 -2.45
H -2.32 0.87 -1.46
H -2.47 -0.85 -1.16
H -2.89 0.31 0.11
H 1.53 1.32 1.49
H 1.00 -1.57 2.34
H 2.49 -0.67 2.63
H 1.00 -0.15 3.41
H 0.09 -1.50 -1.37
H -0.57 0.20 -3.03
H 0.49 1.40 -2.25
H 1.19 -0.01 -3.06

Transition state (Å), 70 kcal/mol above it:
C -2.45 -0.54 -0.71
C -1.05 -0.04 -0.47
C -0.48 0.00 0.80
Br -1.58 -0.11 2.33
C 1.00 -0.04 1.01
C 1.50 -0.00 2.44
S 1.29 -1.69 0.27
C -0.21 0.00 -1.58
C 0.89 0.97 -1.92
H -2.96 0.07 -1.47
H -2.41 -1.57 -1.08
H -3.06 -0.53 0.19
H 1.51 0.73 0.44
H 1.12 -0.84 3.02
H 2.59 -0.07 2.42
H 1.21 0.93 2.93
H -0.58 -0.54 -2.44
H 0.51 1.61 -2.72
H 1.17 1.62 -1.10
H 1.77 0.46 -2.31

Product (Å), at 19 kcal/mol:
C -1.94 -1.33 -1.20
C -0.94 -0.33 -0.72
C -0.29 -0.63 0.59
Br -1.41 -0.04 2.07
C 1.18 -0.55 0.77
C 1.83 -0.03 2.02
S 0.50 -2.24 0.77
C -0.67 0.80 -1.38
C 0.22 1.92 -0.93
H -2.40 -1.00 -2.13
H -1.47 -2.30 -1.37
H -2.73 -1.47 -0.46
H 1.71 -0.33 -0.15
H 1.29 -0.35 2.90
H 2.86 -0.40 2.08
H 1.87 1.06 2.00
H -1.16 0.94 -2.34
H -0.28 2.87 -1.10
H 0.46 1.85 0.13
H 1.15 1.94 -1.50

Bond lengths, start to saddle to product (Å; atoms in order): S7-C8 1.83, 2.92, 3.91; C3-S7 2.62, 2.51, 1.80


CCC(C)(O)OC → CCC(C)=O.CO (loss of methanol)

Reactant (Å):
C -0.23 -0.09 -0.30
O 0.22 0.77 -1.33
O -0.26 0.60 0.93
C -1.17 1.69 0.99
C -1.59 -0.57 -0.74
C 0.73 -1.25 -0.08
C 2.14 -0.83 0.33
H 1.11 1.05 -1.10
H -1.10 2.31 0.10
H -2.20 1.35 1.11
H -0.89 2.28 1.86
H -2.05 -1.17 0.05
H -1.48 -1.19 -1.63
H -2.24 0.26 -0.98
H 0.30 -1.89 0.69
H 0.77 -1.83 -1.00
H 2.76 -1.71 0.50
H 2.63 -0.25 -0.45
H 2.12 -0.24 1.24

Transition state (Å), 44 kcal/mol above it:
C -0.04 -0.09 -0.64
O 0.63 0.80 -1.34
O 0.00 0.96 0.74
C -1.18 1.61 1.19
C -1.48 -0.32 -1.01
C 0.69 -1.32 -0.16
C 2.12 -1.07 0.28
H 0.53 1.40 -0.22
H -1.68 2.13 0.38
H -1.85 0.87 1.62
H -0.90 2.32 1.96
H -2.03 -0.82 -0.21
H -1.48 -0.96 -1.88
H -1.96 0.62 -1.28
H 0.11 -1.80 0.63
H 0.68 -2.01 -1.02
H 2.62 -2.00 0.52
H 2.68 -0.57 -0.51
H 2.14 -0.43 1.16

Product (Å), at 4 kcal/mol:
C -0.51 -0.48 -1.15
O -0.27 0.62 -0.68
O 0.83 1.47 1.85
C 0.06 2.59 2.23
C -1.56 -0.66 -2.20
C 0.23 -1.72 -0.70
C 1.29 -1.46 0.35
H 0.57 1.22 0.95
H -1.01 2.40 2.12
H 0.27 2.79 3.27
H 0.31 3.48 1.65
H -2.37 -1.27 -1.80
H -1.15 -1.19 -3.06
H -1.95 0.30 -2.51
H -0.51 -2.43 -0.36
H 0.67 -2.17 -1.60
H 1.82 -2.38 0.59
H 2.02 -0.73 0.00
H 0.86 -1.07 1.27

Changing bonds at start, saddle and product (Å; atoms numbered as listed): C1-O3 1.41, 1.74, 3.81; O2-H8 0.96, 1.28, 1.93; O3-H8 2.50, 1.18, 0.96